Retro-[2+2] cycloaddition, calculated (gas phase, electronic energies; products apart; closed-shell steps only; machine-learned potential)

(barrier, reaction energy; kJ/mol)
CC1N=N[SiH2]1 | CC=[SiH2].N#N | 88 ± 8 | -114 ± 1
C#CSCC1(C)OCN1C | C#CSC/C(C)=N/C.C=O | 158 ± 3 | +25 ± 3
CO[C@@H]1CC(=S)[C@@H]1C | C/C=C\OC.C=C=S | 158 ± 2 | +106 ± 2
CC#CC1(CN)NCO1 | C=O.CC#CC(=N)CN | 162 ± 3 | +8 ± 3
CN(S)CC1C=NO1 | C#N.CN(S)CC=O | 165 ± 9 | -152 ± 2
CC#CC1(CN)NCO1 | C=N.CC#CC(=O)CN | 177 ± 3 | +1 ± 3
CO[C@@H]1CC(=S)[C@@H]1C | C=COC.CC=C=S | 178 ± 2 | +99 ± 2
C=C[C@@H]1CC(=O)[C@H]1C | C=CC=C.CC=C=O | 190 ± 1 | +106 ± 1
C=C[C@@H]1CC(=O)[C@H]1C | C=C/C=C/C.C=C=O | 193 ± 1 | +90 ± 1
C1O[C@@H]([C@H]2CO2)[SiH2]1 | C=O.[SiH2]=CC1CO1 | 223 ± 9 | +125 ± 2
NC(=S)CC1CCC1 | C=C.C=CCC(N)=S | 283 ± 9 | +93 ± 2
CC[C@@H]1CN(C)[C@@H]1N | C/N=C/N.C=CCC | 284 ± 9 | +30 ± 2